Calculated reactions (electronic energies, gas phase; ±2 kJ/mol)

Reactions of CCB(OC)OC(C)Cl
  CC=O.CCB(Cl)OC   activation energy 117 kJ/mol  (loss of acetaldehyde)
  C=COB(CC)OC.Cl   activation energy 196 kJ/mol  (loss of hydrogen chloride)
  C=CCl.CCB(O)OC   activation energy 316 kJ/mol
Reactions of [BH-]1=CCC=C[N+]#C1
  C1=C[BH-]2C=[N+]2C=C1   activation energy 159 kJ/mol
  [BH-]1=CCC2C=[N+]=C12   activation energy 189 kJ/mol  (ring closure (ring of 4))
  B1[C]NC=CC=C1   activation energy 190 kJ/mol  (hydrogen shift)
  B1C2=C1N=CCC2   activation energy 217 kJ/mol
  C=C/C=N\C1=CB1   activation energy 218 kJ/mol  ([1,5] shift of a group)
  B1=CCC=CN=C1   activation energy 253 kJ/mol  ([1,2] hydrogen shift)